Loss of methanethiol: 10 computed examples (gas phase, no zero-point energy; products apart; closed-shell steps only; ±0.6 kcal/mol)

reaction energy in kcal/mol
CO/C(CS)=N/CSC → C=N/C(=C/S)OC.CS: +31.6
CSC1(CF)CC1 → CS.FC=C1CC1: +36.4
CSP(C(C)=N)/C(F)=C(/C)O → CC(=N)/P=C(/F)C(C)=O.CS: +37.8
CO/C(C)=N/CSC → C=NC(=C)OC.CS: +33.0
CSN1NC1=C=C=O → CS.O=C=C=C1N=N1: +16.6
C[SiH2]C=C=C(O)CS → CS.C[SiH2]C=C=C=O: +22.3
CSC1CCNC1 → C1=CNCC1.CS: +19.6
C/N=C(\CSC)OC → C=NC(=C)OC.CS: +29.6
CC[C@@](F)(Cl)[C@H](O)SC → CCC(F)(Cl)C=O.CS: +17.0
CO/C(CS)=N/CSC → C=N/C(=C\S)OC.CS: +30.1